[1,5] hydrogen shift, calculated (gas phase, electronic energies; closed-shell steps only; ±0.6 kcal/mol)

(barrier, reaction energy; kcal/mol)
C=C=C(N)N=C(C)C | C=C/C(N)=N\C(=C)C | 23 | -21
CC(=N/P)/C(C)=C/O | C/C(CO)=C(\C)N=P | 31 | 5
CC(=O)C1=C(C)[SiH2]CPC1 | C=C1[SiH2]CPC/C1=C(\C)O | 32 | 7
CC/C(CNO)=C(/C)C(N)=S | C/C=C(CNO)\C(C)=C(\N)S | 33 | 13
CCNCC(Cl)=C=O | C/C=[NH+]\C/C(Cl)=C/[O-] | 36 | 26
NO/C=C/C=N\CCl | NOC/C=C\N=C/Cl | 37 | 0
N=C(P)C(O)=C1CCC1 | N/C(P)=C(/O)C1=CCC1 | 39 | 7
C=C(O)C(=S)NC | C=[NH+]/C([S-])=C(\C)O | 51 | 33
C=CSB(C)CC | C=[B-](CC)/[S+]=C\C | 54 | 41
CC(=C=CN)N(C)C | C=C(/[C-]=C\[NH3+])N(C)C | 54 | 51
C=COC(=C)C(C)C(C)=S | C=C/[O+]=C(\C)C(C)C(=C)[S-] | 56 | 39
NC#CC1=NC1(F)F | N=C=C=C1NC1(F)F | 62 | 11
COC(S)/C(C)=C\C#N | CO/C(S)=C(\C)C=C=N | 69 | 23
C/C(O)=C/C(=O)[SiH2]O | C=C(O)/C=C(/O)[SiH2]O | 93 | 15
N#CC1=NCC(=O)C1 | N=C=C1CC(=O)C=N1 | 102 | 22